Calculated reactions, lowest barriers found (gas phase, no zero-point energy; closed-shell steps only)

{"reactant": "C=CC1(C)CCCN1", "reactions_kcal_mol": [{"product": "C/C=C(\\C)CCC=N", "barrier": 62, "reaction_energy": 5, "error": 2}, {"product": "C=CC(=C)CCCN", "barrier": 68, "reaction_energy": 10, "error": 1}, {"product": "C[C@@]12C[C@@H]1CCCN2", "barrier": 76, "reaction_energy": 5, "error": 2}, {"product": "C[C@@H]1N2CCC[C@]12C", "barrier": 79, "reaction_energy": 7, "error": 2}, {"product": "C=[C-]C1(C)CCC[NH2+]1", "barrier": 82, "reaction_energy": 64, "error": 1, "type": "[1,3] hydrogen shift"}, {"product": "C=C/C(C)=N\\CCC", "barrier": 104, "reaction_energy": 7, "error": 1}, {"product": "C=CC(C)(CC)N=C", "barrier": 106, "reaction_energy": 14, "error": 1}]}